Easiest reactions found, calculated (electronic energies, gas phase; products apart, ions in contact; closed-shell steps only; machine-learned potential, ±3 kJ/mol)

Start: COC[N+]#CCOCOC
  C=O.C[O+](C)COCC#N   barrier 255 kJ/mol; energy change 40 kJ/mol  (loss of formaldehyde)


Start: C=C/C(=C(/N)Br)C(O)Cl
  C=C/C(C=O)=C(/N)Br.Cl   barrier 90 kJ/mol; energy change 10 kJ/mol  (loss of hydrogen chloride)
  Br.C=CC(=C=N)C(O)Cl   barrier 188 kJ/mol; energy change 111 kJ/mol  (loss of hydrogen bromide)